Easiest reactions found, calculated (gas phase, electronic energies; reactants and products apart; closed-shell steps only; from a machine-learned potential)

N[C@@H]1C[C@@]1(C=O)[C@@H](N)O

| product | reaction energy (kJ/mol) | barrier (kJ/mol) | kind |
|---|---|---|---|
| N=CC/C(=C\O)C(N)O | -8 ± 3 | 57 ± 3 |  |
| N.NC1CC1(C=O)C=O | 43 ± 3 | 163 ± 3 | loss of ammonia |
| N=C[C@]1(C=O)C[C@H]1N.O | 56 ± 3 | 257 ± 3 | loss of water |

* * *

C=CP1CC1C(C)=O

| product | reaction energy (kJ/mol) | barrier (kJ/mol) | kind |
|---|---|---|---|
| CC1=CCP=CCO1 | 42 ± 2 | 108 ± 2 | [3,3] sigmatropic shift |
| C=CP1CC=C(C)O1 | -58 ± 2 | 167 ± 3 | [1,3] shift of a group |
| CC(=O)C1CC=PC1 | -57 ± 2 | 206 ± 9 | [1,3] shift of a group |
| CC(=O)C1CCC=P1 | -63 ± 2 | 241 ± 9 | [1,3] shift of a group |
| C=C(/P=C\C)C(C)=O | 26 ± 2 | 274 ± 2 |  |
| C=CP1C/C1=C(\C)O | 81 ± 2 | 276 ± 2 | [1,3] hydrogen shift |
| C=C=PC/C=C(\C)O | 106 ± 2 | 278 ± 2 |  |
| C=CC1(C)OCC=P1 | 45 ± 2 | 285 ± 2 |  |
| C=CP1CC1C(=C)O | 63 ± 2 | 289 ± 2 | [1,3] hydrogen shift |

* * *

C=C=NB=O.S=C1CCCP1

| product | reaction energy (kJ/mol) | barrier (kJ/mol) | kind |
|---|---|---|---|
| C=C=NB1OPCCCC1=S | -105 ± 3 | 198 ± 3 |  |

* * *

C=C(C)C(C=[OH+])COC

| product | reaction energy (kJ/mol) | barrier (kJ/mol) | kind |
|---|---|---|---|
| C[C+]1CCOCC1CO | -37 ± 2 | 105 ± 2 |  |
| C=C1C[O+](C)CC1CO | -18 ± 2 | 169 ± 2 |  |
| C/[O+]=C/C(O)C=C(C)C | -12 ± 2 | 304 ± 9 |  |
| C=C(C)CCOCC=[OH+] | 1 ± 2 | 330 ± 2 |  |

* * *

C/C=N\C=C(/C)Cl

| product | reaction energy (kJ/mol) | barrier (kJ/mol) | kind |
|---|---|---|---|
| C=C/N=C\C(C)Cl | 22 ± 2 | 187 ± 2 | [1,5] hydrogen shift |

* * *

CNCCOC(C)[SiH3]

| product | reaction energy (kJ/mol) | barrier (kJ/mol) | kind |
|---|---|---|---|
| C=C[SiH3].CNCCO | 51 ± 2 | 282 ± 2 |  |
| C[NH2+]C[CH-]OC(C)[SiH3] | 275 ± 2 | 293 ± 2 | [1,3] hydrogen shift |
| C=COC(C)[SiH3].CN | 67 ± 2 | 306 ± 2 | loss of methylamine |

* * *

C#C[C@@H](C#CCl)[C@H](N)F

| product | reaction energy (kJ/mol) | barrier (kJ/mol) | kind |
|---|---|---|---|
| C#CC(C#CCl)C=N.F | 73 ± 3 | 197 ± 3 | loss of hydrogen fluoride |
| F[C@H]1NC=C[C@H]1C#CCl | -113 ± 3 | 373 ± 3 |  |

* * *

CCC[C@@](F)(CC)[C@@H]1CN1

| product | reaction energy (kJ/mol) | barrier (kJ/mol) | kind |
|---|---|---|---|
| [CH2-]/[NH+]=C/C(F)(CC)CCC | 94 ± 3 | 216 ± 3 | ring opening |

* * *

CC/N=C(/CC)CF

| product | reaction energy (kJ/mol) | barrier (kJ/mol) | kind |
|---|---|---|---|
| C=C.CCC(=N)CF | 84 ± 2 | 290 ± 2 | loss of ethylene |
| C/C=C(/CF)NCC | 9 ± 2 | 292 ± 2 | [1,3] hydrogen shift |
| C=C(CC)/N=C/C.F | 24 ± 2 | 306 ± 2 | loss of hydrogen fluoride |
| C.C=N/C(=C/F)CC | 92 ± 2 | 332 ± 2 | loss of methane |
| CCC1=NC(C)C1.F | 38 ± 2 | 356 ± 2 | loss of hydrogen fluoride |

* * *

CC/N=N\C(=O)OC

| product | reaction energy (kJ/mol) | barrier (kJ/mol) | kind |
|---|---|---|---|
| C/C=N/N=C(\O)OC | -46 ± 2 | 159 ± 2 | [1,5] hydrogen shift |

* * *

C[C@@H]1CO[C@]12OCS2

| product | reaction energy (kJ/mol) | barrier (kJ/mol) | kind |
|---|---|---|---|
| C=S.CC1COC1=O | -18 ± 2 | 112 ± 2 | retro-[2+2] cycloaddition |
| C=O.CC1COC1=S | 23 ± 2 | 155 ± 2 | retro-[2+2] cycloaddition |
| C=CC.O=C1OCS1 | -48 ± 2 | 217 ± 2 | retro-[2+2] cycloaddition |
| C/C=C1\OCS1.C=O | 81 ± 2 | 228 ± 2 | retro-[2+2] cycloaddition |

* * *

C=C/C=[O+]\C(C)(C)C

| product | reaction energy (kJ/mol) | barrier (kJ/mol) | kind |
|---|---|---|---|
| C=C/C=[O+]\CC(C)C | 23 ± 1 | 138 ± 1 |  |
| CC/C=C\[O+]=C(C)C | -2 ± 1 | 223 ± 2 | [1,5] shift of a group |
| CC1(C)CCC=C[OH+]1 | -14 ± 2 | 248 ± 2 |  |